Computed reactions, easiest found (gas phase, no zero-point energy; products apart; closed-shell steps only)

product, reaction energy, barrier (kcal/mol)

# NCCSCF
[CH2-][S+](F)CCN	+32.2 ± 0.4	66.3 ± 0.4  ([1,2] shift of a group)
C=CN.FCS	+18.8 ± 0.4	69.8 ± 0.5
CC(N)SCF	-3.3 ± 0.4	70.7 ± 0.4
C=S.NCCF	+24.7 ± 0.4	78.6 ± 0.5
C=N.CSCF	+22.1 ± 0.4	87.7 ± 0.5
# CC1=C(CN)C[C@@H](O)O[C@@H]1C
C=C(CN)/C(C)=C/C.O=CO	+14.2 ± 0.8	47.5 ± 0.8  (retro-[4+2] cycloaddition)
C[C@H]1O[C@H]2C[C@@H](CN)[C@]1(C)O2	+0.2 ± 0.8	72.9 ± 0.8
C/C(=C(/C=C\O)CN)C(C)O	+11.7 ± 0.8	73.2 ± 0.8
C[C@@H]1[C@@H](C)O[C@H](O)C[C@]12CN2	+11.0 ± 0.8	81.2 ± 0.8
C/C(CN)=C(/C)C(C)OC=O	+0.3 ± 0.8	84.1 ± 0.8
C[C@H]1O[C@]2(O)C[C@H](CN)[C@]12C	+19.5 ± 0.8	84.9 ± 2.1
# C=C/C(=N/[SiH3])ON
C=C/C(O)=N/[SiH2]N	-72.8 ± 0.5	38.6 ± 0.5
C=CC1=N[SiH2]NO1.[H][H]	+1.1 ± 0.5	45.4 ± 0.5  (loss of hydrogen)
C=C=C(N[SiH3])ON	+27.9 ± 0.5	68.0 ± 0.5  ([1,3] hydrogen shift)
# COC#CC(=O)C(C)=N
CC#N.COC=C=C=O	-9.0 ± 0.7	34.1 ± 0.6
COC#CC1(O)N=C1C	+30.3 ± 0.6	54.7 ± 2.1
C=C=N.COC=C=C=O	+18.9 ± 0.7	57.4 ± 0.7
CC(=N)C(O)=C=C1CO1	+14.7 ± 0.6	64.0 ± 0.6
C=C(N)C(=O)C#COC	0.0 ± 0.6	70.7 ± 0.6  ([1,3] hydrogen shift)
CO/C=C1/N=C(C)C1=O	-13.2 ± 0.6	83.9 ± 0.7